Calculated reaction energies (gas phase, no zero-point energy; relative to the pair in contact; products in contact; from a machine-learned potential, ±0.8 kcal/mol)

product, reaction energy (kcal/mol)

Start: C=[N+]([O-])[O-].COC/C=C/CCl
C=CC(COC)C[N+](=O)[O-].[Cl-]	-38.8
C=CC(COC)O[N+](=C)[O-].[Cl-]	-11.4
C=C=CCOC.C=[N+]([O-])O.[Cl-]	+12.8
COC/C=[C-]/CCl.C[N+](=O)[O-]	+32.1
C[O-].O=[N+]([O-])CC/C=C/CCl	+7.4